Loss of formic acid, calculated barrier and reaction energy (electronic energies, gas phase; products apart; closed-shell steps only; machine-learned potential)

(barrier, reaction energy; kJ/mol)
CC(C)(C)OCO | CC(C)C.O=CO | 366 ± 8 | -36 ± 1
OCON(CP)CBr | O=CO.PCNCBr | 338 ± 2 | -170 ± 2
NC(O)(CCl)OC(O)O | NC(O)(O)CCl.O=CO | 163 ± 3 | -2 ± 3
C=C=C(CC(O)O)NC | C=CC(=C)NC.O=CO | 100 ± 3 | -47 ± 3